Computed reactions, easiest found (gas phase, electronic energies; products apart; closed-shell steps only)

**CC1=C(C)N=C(Br)NC1**

| product | reaction energy (kcal/mol) | barrier (kcal/mol) | kind |
|---|---|---|---|
| C=C(C)/C(C)=N\C(=N)Br | +14.6 ± 0.6 | 39.2 ± 0.7 | ring opening |
| CC1=NC(Br)=NCC1C | +1.6 ± 0.6 | 51.4 ± 0.6 | [1,5] hydrogen shift |
| Br.CC1=C(C)N=C=NC1 | +53.9 ± 0.6 | 56.2 ± 0.6 | loss of hydrogen bromide |
| CC1=CNC(Br)N=C1C | -6.6 ± 0.6 | 57.6 ± 0.7 | [1,5] hydrogen shift |
| CC1=CN[C@]2(Br)N[C@]12C | +20.4 ± 0.6 | 61.8 ± 0.6 |  |
| C[C@]12C[C@H]1CNC(Br)=N2 | +10.2 ± 0.6 | 75.2 ± 0.7 |  |
| CC1=N[C-](Br)[NH+]=CC1C | +26.0 ± 0.6 | 79.5 ± 0.6 | [1,2] hydrogen shift |
| C[C@H]1[C@@H]2NC(Br)=N[C@]12C | +14.4 ± 0.6 | 79.5 ± 0.6 |  |


**C=C(C)[C@H]1C=NN[C@H]1F**

| product | reaction energy (kcal/mol) | barrier (kcal/mol) | kind |
|---|---|---|---|
| C=C(C)C1C=NN=C1.F | +13.2 ± 0.6 | 42.3 ± 0.6 | loss of hydrogen fluoride |
| CC1(C)[C@H]2[C@@H]1N=N[C@H]2F | +14.3 ± 0.6 | 56.3 ± 0.6 |  |
| C=C(C)C1CN=[NH+][C-]1F | +35.9 ± 0.6 | 64.0 ± 0.7 | hydrogen shift |


**CCCB(N)CC(C)CC**

| product | reaction energy (kcal/mol) | barrier (kcal/mol) | kind |
|---|---|---|---|
| CCC(C)C.CCCB=N | +30.2 ± 0.7 | 81.3 ± 0.7 |  |
| C.C=C.CCC(C)CB=N | +53.1 ± 0.7 | 102.9 ± 0.7 |  |
| CCCB(N)C(CC)CC | +1.4 ± 0.7 | 103.2 ± 2.2 |  |


**CN(C#CCl)C1CCN1**

| product | reaction energy (kcal/mol) | barrier (kcal/mol) | kind |
|---|---|---|---|
| C1=NCC1.CN=C=CCl | +1.9 ± 0.6 | 33.3 ± 0.6 |  |
| CN1[C][C@H](Cl)[C@H]2CN[C@H]21 | -17.9 ± 0.6 | 51.0 ± 0.6 |  |


**CNC1=NCCO1**

| product | reaction energy (kcal/mol) | barrier (kcal/mol) | kind |
|---|---|---|---|
| C/N=C1/NCCO1 | +4.1 ± 0.5 | 55.6 ± 0.5 | [1,3] hydrogen shift |
| CNC(=O)N1CC1 | +9.1 ± 0.5 | 57.3 ± 0.5 | [1,3] shift of a group |
| C/C=N\C(=O)NC | -7.3 ± 0.5 | 64.8 ± 0.5 |  |
| CN=C=NCCO | +21.0 ± 0.5 | 67.7 ± 0.5 |  |


**C/C(CCl)=C(\Cl)CCl**

| product | reaction energy (kcal/mol) | barrier (kcal/mol) | kind |
|---|---|---|---|
| C=C(Cl)/C(C)=C/Cl.Cl | +14.2 ± 0.6 | 48.0 ± 0.6 | loss of hydrogen chloride |
| C=C(C)/C(Cl)=C\Cl.Cl | +19.0 ± 0.6 | 50.3 ± 0.6 | loss of hydrogen chloride |
| C=C(Cl)/C(C)=C\Cl.Cl | +17.6 ± 0.6 | 51.2 ± 0.6 | loss of hydrogen chloride |
| C=C(Cl)C(C)(Cl)CCl | +0.6 ± 0.6 | 54.1 ± 0.6 | [1,3] shift of a group |
| C=C(Cl)C(=C)CCl.Cl | +16.8 ± 0.6 | 58.8 ± 0.6 | loss of hydrogen chloride |
| CC(=C=CCl)CCl.Cl | +30.8 ± 0.6 | 73.5 ± 0.6 | loss of hydrogen chloride |